Computed activation energies (gas phase, no zero-point energy; relative to separate molecules; ±0.03 eV)

reactant: C[C@@H]1[C@@:2](Br)([NH:1]C)[O:3]1
product: CC(/[C:2](Br)=[N:1]/C)[OH:3]
bonds: broken N1–H4, C2–O3; formed O3–H4
barrier: 1.32 eV

reactant: CN[C@@]1(Br)[O:1][C@@H:2]1[CH3:3]
product: CNC(Br)([OH:1])[CH:2]=[CH2:3]
bonds: broken O1–C2, C3–H4; formed O1–H4
barrier: 2.61 eV

reactant: ClC(=[S:3])[CH:4]1CC1.OC(F)[N:2]=[CH2:1]
product: OC(F)[NH:2][CH2:1][S:3]C(Cl)=[C:4]1CC1
bonds: broken C4–H5; formed C1–S3, N2–H5
barrier: 1.21 eV

reactant: Cl[C:4](C1CC1)=[S:3].O[CH:2](F)N=[CH2:1]
product: O/[C:2](F)=N\[CH2:1][C:4](Cl)(C1CC1)[SH:3]
bonds: broken C2–H5; formed C1–C4, H5–S3
barrier: 1.52 eV

reactant: C=NC(F)[OH:1].S=[C:2]([Cl:3])[CH:4]1C[CH2:5]1
product: C=N[C@@H](F)[O:1][C:2](=S)[C@H:4](C[CH3:5])[Cl:3]
bonds: broken O1–H6, C2–Cl3, C4–C5; formed O1–C2, H6–C5, Cl3–C4
barrier: 2.79 eV

reactant: CC(Br)[c:1]1cc[cH:2]s1.[ClH:3]
product: C[C@H](Br)[C@@:1]1([Cl:3])C=C[CH2:2]S1
bonds: broken Cl3–H4; formed C1–Cl3, C2–H4
barrier: 1.38 eV

reactant: CC(Br)c1c[cH:1][cH:2]s1.[ClH:3]
product: C[C@H](Br)C1=C[C@H:1]([Cl:3])[CH2:2]S1
bonds: broken Cl3–H4; formed C1–Cl3, C2–H4
barrier: 1.54 eV

reactant: CC(Br)[c:1]1scc[cH:2]1.[ClH:3]
product: C[C@H](Br)[C@@H:1]1SC=C[C@H:2]1[Cl:3]
bonds: broken Cl3–H4; formed C1–H4, C2–Cl3
barrier: 1.55 eV

reactant: CC(Br)[c:1]1scc[cH:2]1.[ClH:3]
product: C[C@H](Br)[C@:1]1([Cl:3])SC=C[CH2:2]1
bonds: broken Cl3–H4; formed C1–Cl3, C2–H4
barrier: 1.59 eV

reactant: CC(Br)[c:1]1cc[cH:2]s1.[ClH:3]
product: C[C@H](Br)[C@H:1]1C=C[C@H:2]([Cl:3])S1
bonds: broken Cl3–H4; formed C1–H4, C2–Cl3
barrier: 1.60 eV

reactant: CC(Br)c1c[cH:1][cH:2]s1.[ClH:3]
product: C[C@H](Br)C1=C[CH2:1][C@H:2]([Cl:3])S1
bonds: broken Cl3–H4; formed C1–H4, C2–Cl3
barrier: 1.72 eV

reactant: C1C[NH:3][CH:2]([F:1])ON1
product: C1C[N:3]=[CH:2]ON1.[FH:1]
bonds: broken F1–C2, N3–H4; formed F1–H4
barrier: 1.53 eV

reactant: F[CH:1]1[NH:2]CCN[O:3]1
product: F/[CH:1]=[N:2]/CCN[OH:3]
bonds: broken C1–O3, N2–H4; formed O3–H4
barrier: 2.83 eV

reactant: FC1NC[CH2:1][NH:2][O:3]1
product: F[C@@H]1NC[C@H:1]([NH2:2])[O:3]1
bonds: broken C1–H4, N2–O3; formed C1–O3, N2–H4
barrier: 3.38 eV